[R]C=C=O with trimethylphosphine (addition): calculated barriers for 6 substituents R (gas phase, electronic energies; relative to separate molecules; closed-shell steps only; lowest routes found; ±0.7 kcal/mol)

R = silyl: CP(C)C.O=C=C[SiH3] → CP(C)CC(=O)C[SiH3]

barrier, reaction energy (kcal/mol)
- fluoro  48  -43
- dimethylphosphino  64  -24
- carbamoyl  66  -26
- aminomethyl  67  -30
- silyl  70  -20
- dihydroxyboryl  72  -22